Calculated reactions and barriers (electronic energies, gas phase; products apart; closed-shell steps only; machine-learned potential)

C[C@@]12CPN[C@@H]1[C@H:2]([S:1]C)[CH2:3]2>>C[C@@]12CPN[C@@H]1[CH:2]=[CH:3]2.C[SH:1]
broken S1-C2, C3-H4; formed S1-H4
barrier 82 ± 1 kcal/mol, ΔE = +29 ± 1 kcal/mol

CS[C@H]1C[C@@]2(C)C[PH:1][NH:2][C@@H:3]12>>CS[C@H]1C[C@@](C)(C[P:1]=[NH:2])[CH2:3]1
broken P1-H4, N2-C3; formed C3-H4
barrier 86 ± 2 kcal/mol, ΔE = +15 ± 1 kcal/mol

CS[C@@H]1C[C@@]2(C)[C@@H]1[NH:3][PH:2][CH2:1]2>>CS[C@@H]1CC(C)([CH3:1])[C@@H]1[N:3]=[PH:2]
broken C1-P2, N3-H4; formed C1-H4
barrier 94 ± 1 kcal/mol, ΔE = +25 ± 1 kcal/mol

CS[C@H]1C[C@@:1]2(C)CP[NH:2][C@@H:3]12>>CS[C@H]1C[C@@H:1](C)CP[N:2]=[CH:3]1
broken C1-C3, N2-H4; formed C1-H4
barrier 95 ± 1 kcal/mol, ΔE = -1 ± 1 kcal/mol

CS[C@@H]1C[C@]2(C)C[PH:1][NH:2][C@H:3]12>>CS[C@@H]1C[C@](C)(C[PH2:1])[C:3]1=[NH:2]
broken P1-N2, C3-H4; formed P1-H4
barrier 97 ± 2 kcal/mol, ΔE = +20 ± 1 kcal/mol